Addition, calculated reaction energy (gas phase, electronic energies; relative to separate molecules; closed-shell steps only; from a machine-learned potential)

(reaction energy; kcal/mol)
C=C(CF)CCl.O=C1CC12CC2>>OC1(C/C(=C/Cl)CF)CC12CC2  -26.3 ± 0.8
CC1=CC(F)C1.NC/C(Cl)=C\O>>C[C@@]1(O/C=C(/Cl)CN)C[C@@H](F)C1  -14.6 ± 0.8
C=C1CB1C.CNC#CO>>C[NH+]=C=C(O)CC1=[B-](C)C1  -6.2 ± 0.8
C#C[C@H]1C[C@H]1C.C/C(S)=C/O>>C=C(S/C(C)=C\O)[C@H]1C[C@H]1C  -37.8 ± 0.8
B[C@H]1C[C@@H]1N.CC1=C[SiH2]1>>B[C@H]1C[C@@H]1N[C@@]1(C)C[SiH2]1  -19.6 ± 0.6
C=C1CC12CO2.CN=S>>C=NSC[C@H]1C[C@]12CO2  -51.2 ± 2.1
O/C(F)=C/CS.O=NCC1CS1>>O=C(F)[C@H](CS)ONC[C@@H]1CS1  -42.5 ± 0.8
CCC(=N)[SiH3].O=C=CCCCl>>CCC([SiH3])NC(=O)/C=C/CCl  -35.0 ± 0.8
BOC1C=CC1.O=NCCl>>BO[C@@H]1C[C@@H](O/N=C/Cl)C1  -37.2 ± 0.7
C/C=C/SCO.C=CSN=N>>C=CC(CCSN=N)SCO  -22.5 ± 0.8
NC(=O)O.O=C=C1CS1>>O=C(O)N/C(O)=C1/CS1  -21.8 ± 0.7
CC#CC#CN.SCNOCS>>CC#C/C=C(\N)SCONCS  -41.7 ± 0.8
C=C(C)C1CC1.CNC(Br)PN>>CNC(Br)P(N)C(C)(C)C1CC1  -24.5 ± 0.8
CC(=O)C1=NN1.CC/C=C\Cl>>C/C=C/[C@H](Cl)O[C@H](C)C1=NN1  -9.8 ± 0.8
CC#CN=S.SC1=CCSC1>>CC#CNSC1CSCC1=S  -33.9 ± 2.1